Lowest calculated barriers found (gas phase, no zero-point energy; products apart)

Start: C/C(Cl)=C1/[SiH2]CC1F

| product | reaction energy (kJ/mol) | barrier (kJ/mol) |
|---|---|---|
| C=C/C([SiH2]F)=C(\C)Cl | -185 ± 2 | 179 ± 2 |
| CC#CC(F)C[SiH2]Cl | -74 ± 2 | 180 ± 2 |

Start: C=C(O)/C(C)=C(/C)O

| product | reaction energy (kJ/mol) | barrier (kJ/mol) |
|---|---|---|
| CC(=O)/C(C)=C(/C)O | -78 ± 1 | 204 ± 1 |

Start: NCC1(OON(O)O)CC1

| product | reaction energy (kJ/mol) | barrier (kJ/mol) |
|---|---|---|
| NCC1(OO)CC1.O=NO | -90 ± 3 | 106 ± 3 |
| NCC1(OON=O)CC1.O | -117 ± 3 | 130 ± 3 |